Calculated reactions, lowest barriers found (gas phase, electronic energies; ±2 kJ/mol)

Start: O=CC1BSCN1

| product | barrier (kJ/mol) | reaction energy (kJ/mol) | kind |
|---|---|---|---|
| C=[NH+]C(B[S-])C=O | 140 | 109 | ring opening |
| [O+]#CC1[BH2-]SCN1 | 203 | 156 | [1,3] hydrogen shift |
| O/C=C1\BSCN1 | 246 | 16 | [1,3] hydrogen shift |
| N=CSB/C=C\O | 254 | 46 |  |